Computed reactions and their energies (gas phase, no zero-point energy; products apart; closed-shell steps only; from a machine-learned potential, ±0.6 kcal/mol)

Reactant: CC(S)/C=C/COC[SiH3]
Product: C[C@@H]1S[C@H]1CCOC[SiH3]
Reaction energy: -6 kcal/mol

* * *

Reactant: CC[C@@H]1N[C@]1(F)C(C)=O
Product: C/C=C\N/C(F)=C(/C)O
Reaction energy: 4 kcal/mol

Reactant: CC[C@@H]1N[C@]1(F)C(C)=O
Product: CC/C=[NH+]\C(F)=C(\C)[O-]
Reaction energy: 13 kcal/mol

Reactant: CC[C@@H]1N[C@]1(F)C(C)=O
Product: CC/C=N/C(F)=C(/C)O
Reaction energy: 2 kcal/mol

Reactant: CC[C@@H]1N[C@]1(F)C(C)=O
Product: CCC1N=C1C(C)=O.F
Reaction energy: 24 kcal/mol

Reactant: CC[C@@H]1N[C@]1(F)C(C)=O
Product: CCC(F)C(=N)C(C)=O
Reaction energy: -15 kcal/mol

Reactant: CC[C@@H]1N[C@]1(F)C(C)=O
Product: C=C(O)[C@@]1(F)N[C@H]1CC
Reaction energy: 13 kcal/mol

Reactant: CC[C@@H]1N[C@]1(F)C(C)=O
Product: CCC1=C(C(C)=O)N1.F
Reaction energy: 50 kcal/mol

Reactant: CC[C@@H]1N[C@]1(F)C(C)=O
Product: C=C=O.CC[C@@H]1N[C@H]1F
Reaction energy: 32 kcal/mol